Calculated relative energies of isomers, kcal/mol (gas phase, no zero-point energy; best shapes found; machine-learned potential, ±0.5 kcal/mol)

C#CC(=C)C(C)(O)Cl < C#C[C@@]1(C)C[C@]1(O)Cl < C#C[C@@]1(C)C[C@@]1(O)Cl
0, 12, 13

CC(N)/C=C\CNN < C[C@@H](N)C[C@@H]1CNN1 < CC([NH3+])/[C-]=C\CNN
0, 4, 68

C/N=C1\COCC(Cl)=C(C)C1 < C/N=C1/COCC(Cl)=C(C)C1 < C=C1C/C(=N/C)COCC1Cl ≈ C=C1C/C(=N\C)COCC1Cl < C=C(C)C1(Cl)COC/C1=N\C < C=C1C[C@@]2(NC)COC[C@@]12Cl
0, 1, 2, 2, 4, 11

CCC1=CC(O)O1 < CCC#CC(O)O ≈ CCC(O)=C=CO
0, 4, 4

CC1(Cl)CC=NC1 < Cl[C@]12CN[C@H](C1)C2 < C=CNCC(=C)Cl < CC1(Cl)C=[NH+][CH-]C1 < CC1(Cl)C[C]NC1 < Cl[C@@]12[CH-][C@@H](C1)[NH2+]C2
0, 22, 24, 32, 33, 91

C#CC(=C=C)C(=O)CO < C=C1OCC2=C1C(=C)O2 < C#CC1=C(CO)OC1=C < C#COC(=C=C=C)CO
0, 11, 13, 43